[4+2] cycloaddition: 15 computed examples (electronic energies, gas phase; relative to separate molecules; closed-shell steps only; from a machine-learned potential)

barrier, reaction energy in kcal/mol
- C=CC=C.O=C1C=CC(=O)C(O)=C1 → C=C[C@@H]1C[C@]2(O)C=C(C=CC2=O)O1: 57.9 ± 0.5, 42.8 ± 0.6
- C=CC=C.O=C1C=CC(=O)C(C2CO2)=C1 → C=C[C@@H]1C[C@@H]2C=C(O1)C([C@@H]1CO1)=CC2=O: 57.4 ± 0.6, 44.6 ± 0.6
- C1=CCC=C1.N#CC1=CC(=O)C=CC1=O → N#CC1=CC(=O)[C@@H]2[C@H](C1=O)[C@H]1C=C[C@@H]2C1: 11.2 ± 1.1, -24.8 ± 1.1
- C=P.O=C1C=CC(=O)C(C(F)F)=C1 → O=C1C=CC2=C(C(F)F)C1PCO2: 37.5 ± 0.9, 26.4 ± 0.9
- C=CC=C.N#CC1=CC(=O)C=CC1=O → C=C[C@@H]1C[C@]2(C#N)C=C(C=CC2=O)O1: 53.7 ± 1.0, 37.1 ± 1.0
- O=C1C=CC(=O)C(F)=C1.c1ccncc1 → O=C1C(F)=CC(=O)[C@@H]2[C@H]1C1C=CN2C=C1: 42.0 ± 1.1, 20.7 ± 1.1
- C=CO.O=C1C=CC(=O)C(C(F)(F)F)=C1 → O=C1C=C(C(F)(F)F)C2=C[C@@H]1[C@H](O)CO2: 57.3 ± 1.1, 32.1 ± 1.1
- C=P.NC1=CC(=O)C=CC1=O → NC1=CC(=O)C2C=C1OPC2: 34.1 ± 0.8, 11.8 ± 0.8
- C/C=C(\O)Br.N#CN=C=O → C[C@@H]1C(=O)N=C=N[C@@]1(O)Br: 17.4 ± 0.7, 3.1 ± 0.7
- C=CO.O=C1C=CC(=O)C(CO)=C1 → O=C1C(CO)=CC2=C[C@@H]1C[C@H](O)O2: 54.7 ± 0.5, 32.2 ± 0.6
- O=C1C=CC(=O)C=C1.c1ccncc1 → O=C1C=CC2=C[C@@H]1[C@H]1C=CC=N[C@H]1O2: 77.7 ± 1.0, 63.5 ± 1.0
- O=C1C=CC(=O)C(Cl)=C1.Oc1ccccc1 → O=C1C=CC2=C(Cl)[C@@H]1[C@H]1C=CC=C[C@@]1(O)O2: 68.6 ± 1.1, 61.3 ± 1.1
- C#N.NC1=CC(=O)C=CC1=O → NC1=CC(=O)C2C=C1OC=N2: 63.7 ± 0.8, 48.5 ± 0.8
- C=P.CSC1=CC(=O)C=CC1=O → CSC1=CC(=O)C2C=C1OPC2: 33.8 ± 0.9, 13.9 ± 0.9
- N#CC1=CC(=O)C=CC1=O.c1ccoc1 → N#CC1=CC2=C[C@@H](C1=O)[C@H]1OC=C[C@H]1O2: 57.9 ± 1.1, 47.2 ± 1.1